[R]CO with 2-methoxybutadiene (addition): calculated barriers against R (electronic energies, gas phase; relative to separate molecules; lowest routes found; ±0.4 kcal/mol)

R = formyl: C=CC(=C)OC.O=CCO → C=CC(C)(OC)OCC=O

barrier relative to R = H, reaction energy (kcal/mol)
R = mercapto, -4.4, -15.4
R = methoxy, -2.0, -12.6
R = formyl, -0.6, -13.8
R = H, 0.0, -17.1
R = methylthio, -1.8, -15.4
(R = H: 46.2 kcal/mol)